Calculated reactions and barriers (gas phase, no zero-point energy; products apart; machine-learned potential, ±0.5 kcal/mol)

O=[C:1]1[S:2]C2=C[CH:3]2[S:4]1>>C1=[CH:3]C1=[S:2].O=[C:1]=[S:4]
broken C1-S2, C3-S4
activation energy 20.2 kcal/mol   ΔE -3.8 kcal/mol